Calculated reaction path (gas phase, no zero-point energy; ±0.8 kcal/mol)

C=C(F)C(O)C(=C)C(C)C → C=C(F)C(=O)C(C)C(C)C

Reactant (Å):
C -1.2 2.6 -0.7
C -0.8 1.4 -1.2
F -1.7 0.7 -1.9
C 0.5 0.8 -1.2
O 1.0 0.6 -2.6
C 0.6 -0.5 -0.4
C 0.9 -1.6 -0.9
C 0.2 -0.3 1.0
C -1.3 -0.8 1.3
C 1.1 -1.0 2.0
H -2.2 2.9 -0.7
H -0.4 3.2 -0.2
H 1.2 1.5 -0.8
H 0.3 0.1 -3.0
H 1.0 -2.5 -0.3
H 1.2 -1.7 -2.0
H 0.2 0.8 1.3
H -1.3 -1.9 1.1
H -1.6 -0.7 2.3
H -2.0 -0.3 0.6
H 2.1 -0.6 1.8
H 1.1 -2.1 1.9
H 0.8 -0.8 3.0

Transition state (Å), 65 kcal/mol above it:
C -0.9 2.9 -0.7
C -0.8 1.7 -1.1
F -1.9 1.0 -1.5
C 0.5 0.8 -1.3
O 0.8 0.5 -2.6
C 0.5 -0.4 -0.4
C 0.8 -1.5 -1.1
C 0.0 -0.3 1.0
C -1.3 -1.1 1.1
C 1.1 -1.0 1.9
H -1.9 3.4 -0.6
H -0.0 3.5 -0.4
H 1.3 1.4 -0.8
H 0.4 -1.1 -2.2
H 0.6 -2.5 -0.7
H 1.9 -1.4 -1.6
H -0.1 0.7 1.3
H -1.2 -2.1 0.8
H -1.7 -1.0 2.2
H -2.1 -0.6 0.5
H 2.0 -0.5 1.9
H 1.2 -2.0 1.7
H 0.7 -0.9 3.0

Product (Å), at -14 kcal/mol:
C -0.3 2.9 -0.2
C -0.7 2.1 -1.2
F -1.6 2.6 -2.1
C -0.3 0.7 -1.4
O -0.8 0.1 -2.4
C 0.6 -0.0 -0.4
C 1.3 -1.2 -1.1
C -0.3 -0.4 0.8
C -1.3 -1.4 0.5
C 0.6 -0.9 2.0
H -0.7 3.9 -0.2
H 0.4 2.6 0.5
H 1.3 0.7 -0.1
H 0.6 -1.9 -1.5
H 2.0 -1.7 -0.4
H 1.9 -0.8 -1.9
H -0.8 0.5 1.2
H -0.9 -2.4 0.2
H -1.9 -1.6 1.4
H -2.0 -1.1 -0.3
H 1.4 -0.2 2.2
H 1.1 -1.8 1.7
H 0.1 -1.0 2.9

Changing bonds at start, saddle and product (Å; atoms numbered as listed): C4–H13 1.09, 1.12, 2.13; O5–H14 0.96, 1.65, 2.59; C6–H13 2.13, 2.02, 1.09; C7–H14 2.76, 1.20, 1.09


O=C(O)C/C(Cc1cccs1)=N\O → O=C(O)C/C(Cc1cccs1)=[NH+]\[O-] ([1,2] hydrogen shift)

Reactant (Å):
C -0.6 0.9 0.5
C 0.8 1.1 0.0
N -0.9 1.7 1.5
O -2.2 1.6 1.9
C -1.5 -0.0 -0.1
C -2.5 0.6 -1.0
O -3.6 0.2 -1.2
O -2.0 1.7 -1.7
C 1.6 -0.2 0.1
C 2.1 -1.0 -0.9
C 2.7 -2.2 -0.5
C 2.7 -2.3 0.8
S 1.9 -1.0 1.6
H 1.3 1.8 0.6
H 0.8 1.4 -1.0
H -2.3 2.2 2.6
H -2.1 -0.6 0.7
H -1.0 -0.8 -0.6
H -2.7 2.0 -2.2
H 2.0 -0.7 -2.0
H 3.2 -2.9 -1.2
H 3.1 -3.1 1.4

Transition state (Å), 56 kcal/mol above it:
C -0.6 0.9 0.5
C 0.8 1.1 0.1
N -1.1 1.6 1.5
O -2.4 1.5 1.9
C -1.6 -0.1 -0.1
C -2.5 0.5 -1.1
O -3.6 0.0 -1.4
O -2.1 1.7 -1.6
C 1.6 -0.2 0.1
C 2.1 -0.9 -0.9
C 2.7 -2.1 -0.5
C 2.7 -2.3 0.9
S 1.9 -1.0 1.7
H 1.2 1.9 0.7
H 0.8 1.4 -1.0
H -1.5 2.3 2.3
H -2.1 -0.6 0.7
H -1.0 -0.8 -0.6
H -2.8 2.0 -2.2
H 2.0 -0.6 -1.9
H 3.2 -2.8 -1.1
H 3.1 -3.1 1.5

Product (Å), at +11 kcal/mol:
C -0.7 0.8 0.5
C 0.7 1.0 0.0
N -1.2 1.6 1.4
O -2.4 1.6 1.8
C -1.6 -0.1 -0.1
C -2.7 0.5 -1.0
O -3.8 -0.1 -1.2
O -2.3 1.7 -1.5
C 1.5 -0.2 0.1
C 2.2 -0.9 -0.9
C 2.9 -2.0 -0.4
C 2.7 -2.3 0.9
S 1.7 -1.0 1.6
H 1.2 1.8 0.6
H 0.7 1.4 -1.0
H -0.6 2.3 1.9
H -2.1 -0.7 0.7
H -1.1 -0.8 -0.7
H -3.1 2.0 -2.0
H 2.2 -0.5 -1.9
H 3.5 -2.7 -1.0
H 3.1 -3.1 1.5

Bond lengths, start to saddle to product (Å; atoms in order): O4–H16 0.96, 1.30, 1.96; N3–H16 1.86, 1.13, 1.02